Lowest calculated barriers found (gas phase, no zero-point energy; reactants and products apart; closed-shell steps only; machine-learned potential)

reaction, reaction energy, barrier (kcal/mol)
C#N.COCOCCl>>COCOC(Cl)C=N,-9.4 ± 0.6,78.5 ± 0.6
C#N.COCOCCl>>C/N=C\OCOCCl,-9.3 ± 0.6,81.1 ± 0.6
C#N.CC#CCOCOC>>C=C=C(C=N)COCOC,-8.5 ± 0.7,32.7 ± 0.7
C#N.CC#CCOCOC>>COCOC=C=C(C)C=N,-10.9 ± 0.7,34.8 ± 0.7
C#N.CC#CCOCOC>>C=NCOCOCC#CC,-1.1 ± 0.7,74.1 ± 2.1
C#N.COCOCN(C)C>>C=N.COCO[C]N(C)C,30.6 ± 0.7,65.0 ± 0.7
C#N.COCOCN(C)C>>CC#N.CN(C)COCO,-19.8 ± 0.7,84.9 ± 0.7
C#N.COCOCN(C)C>>[CH]NC(OCOC)N(C)C,31.6 ± 0.7,88.0 ± 0.7
C#N.COCOCN(C)C>>COCOC(C=N)N(C)C,-8.6 ± 0.7,96.7 ± 0.8
C#N.COCOCC(=O)OC>>COCO/C=C(\OC)OC=N,25.2 ± 0.8,51.7 ± 0.8
C#N.COCOCC(=O)OC>>[CH]NC(OCOC)C(=O)OC,34.1 ± 0.8,81.9 ± 0.8
C#N.COCOCC(=O)OC>>[CH]NCOCOCC(=O)OC,33.1 ± 0.8,93.8 ± 2.2
C#CCOCOC.C#N>>COCOC=C=CC=N,-11.2 ± 0.6,38.9 ± 0.7
C#CCOCOC.C#N>>C=NC=C=COCOC,-4.0 ± 0.6,44.5 ± 0.6
C#CCOCOC.C#N>>COCOCC#CC=N,-7.8 ± 0.6,81.0 ± 0.6
C#N.COCOCC#N>>COCOC=C=NC=N,24.8 ± 0.6,49.1 ± 0.6
C#N.COCOCC#N>>C=NN=C=COCOC,45.6 ± 0.6,62.5 ± 0.6
C#N.COCOCC#N>>C1=N\COCOC/C=N/1,3.4 ± 0.6,79.8 ± 0.6
C#N.COCOCC#N>>COCO/C=N\CC#N,-12.0 ± 0.6,82.3 ± 0.6
C#N.COCOCC#N>>N#CCOCOCC=N,-6.3 ± 0.6,99.4 ± 0.7
C#N.COCOC[SiH3]>>C=N[SiH2]COCOC,-22.3 ± 0.6,57.8 ± 0.6
C#N.COCOC[SiH3]>>COCOC[SiH2]C#N.[H][H],-4.9 ± 0.6,67.0 ± 0.6
C#N.COCOCC(C)(C)C>>CC(C)(C)COCOCC=N,-10.4 ± 0.8,71.6 ± 0.8
C#N.COCOCC(C)(C)C>>[CH]NC(OCOC)C(C)(C)C,28.4 ± 0.8,93.1 ± 2.1
C#N.COCOCC(C)(C)C>>COCOCC(C)(C)CC=N,-8.1 ± 0.8,98.6 ± 0.8
C#N.COCOC>>C=N.CO[C]OC,37.9 ± 0.5,58.4 ± 0.5
C#N.COCOC>>C/N=C\OCOC,-11.8 ± 0.5,80.6 ± 0.5
C#N.COCOC>>[CH]NC(OC)OC,28.3 ± 0.5,92.3 ± 0.5
C#N.COCOC>>COC(C=N)OC,-8.1 ± 0.5,95.3 ± 0.6
C#N.COCOC>>COCOCC=N,-7.0 ± 0.5,97.3 ± 0.6
COCOCC(N)=O.F>>COCOCC(N)(O)F,1.8 ± 0.6,25.3 ± 0.6
COCOCC(N)=O.F>>COCOCC(=O)F.N,8.2 ± 0.6,28.6 ± 0.6
COCOCC(N)=O.F>>COCO.NC(=O)CF,1.8 ± 0.6,62.0 ± 0.7
COCOCB(O)O.F>>COCOC.OB(O)F,-31.9 ± 0.6,44.8 ± 0.7
COCOCB(O)O.F>>CO.OB(O)COCF,4.0 ± 0.6,49.6 ± 0.7
COCOCB(O)O.F>>CO[C]OCB(O)O.F.[H][H],53.2 ± 0.6,67.9 ± 0.7
COCOCC(C)(C)C.F>>CC(C)(C)CO.COCF,1.3 ± 0.7,44.2 ± 0.7
COCOCC(C)(C)C.F>>CC(C)(C)COCO.CF,1.0 ± 0.7,70.0 ± 0.7